Loss of acetaldehyde: 5 computed examples (gas phase, electronic energies; products apart; closed-shell steps only; from a machine-learned potential, ±0.6 kcal/mol)

(barrier, reaction energy; kcal/mol)
C=COC(N)(Br)C=O → CC=O.N=C(Br)C=O: 36.4, +4.5
CCOC(C)=C=CPN → CC#CCPN.CC=O: 49.9, +5.9
CN[C@H](CO)[C@H](C)O → CC=O.CNCCO: 90.0, +16.0
CC(O)/C(C=N)=C/CF → CC=O.N=C/C=C\CF: 92.1, +15.9
CC/C=C(\CF)OCC → CC/C=C\CF.CC=O: 100.4, +8.8